Calculated relative energies of isomers, kcal/mol (electronic energies, gas phase; best shapes found; machine-learned potential, ±0.6 kcal/mol)

isomer,energy
C=NC1CCCN1C,0
C/N=C/CC/C=N/C,4
C=NCCC/C=N/C,8
C/N=C\CC/C=N/C,8
C=NC1[CH-]CC[NH+]1C,67

isomer,energy
NC1CCSCN1,0
CN1SCCC1N,13
C=NC(N)CCS,15